Calculated reactions, lowest barriers found (gas phase, no zero-point energy; products apart, ions in contact; closed-shell steps only; machine-learned potential)

CSCC(Br)C(F)(F)F

| product | barrier (kJ/mol) | reaction energy (kJ/mol) |
|---|---|---|
| C[S+]1CC1C(F)(F)F.[Br-] | 200 ± 3 | 153 ± 3 |
| CSCC(F)C(F)(F)Br | 298 ± 3 | 56 ± 3 |
| C=C(Br)C(F)(F)F.CS | 301 ± 3 | 103 ± 3 |
| CSCC(Br)=C(F)F.F | 319 ± 3 | 124 ± 3 |
| CSC(Br)CC(F)(F)F | 439 ± 3 | -14 ± 3 |


C=C(C)C(Br)CC1CC1

| product | barrier (kJ/mol) | reaction energy (kJ/mol) |
|---|---|---|
| Br.C=C(C)/C=C/C1CC1 | 206 ± 3 | 75 ± 3 |
| C=C1CC1.CC(C)=CBr | 296 ± 3 | 152 ± 3 |
| C=C(C)C(Br)C/C=C/C | 308 ± 9 | -31 ± 3 |
| C=C(C)CC(Br)C(=C)C | 313 ± 9 | -35 ± 3 |
| C=C(C)C(Br)/C=C/CC | 336 ± 9 | -27 ± 3 |
| CC(C)(Br)/C=C/C1CC1 | 349 ± 9 | -8 ± 3 |
| C=C(C)C(Br)/C=C\CC | 368 ± 9 | -22 ± 3 |


FC(F)CCBr

| product | barrier (kJ/mol) | reaction energy (kJ/mol) |
|---|---|---|
| Br.C=CC(F)F | 264 ± 2 | 97 ± 2 |
| F.F/C=C\CBr | 287 ± 2 | 93 ± 2 |
| F.F/C=C/CBr | 287 ± 2 | 95 ± 2 |
| CC(Br)C(F)F | 323 ± 2 | 1 ± 2 |
| F.F[C@H]1C[C@@H]1Br | 399 ± 2 | 139 ± 2 |
| FCC(F)CBr | 443 ± 2 | 39 ± 2 |